Isomers by computed energy, kcal/mol (gas phase, no zero-point energy; best shapes found; ±0.6 kcal/mol)

NC(=O)[C@H]1CC[C@@H](S)CC1 < N=C(O)[C@H]1CC[C@@H](S)CC1 < NC(O)=C1CCC(S)CC1
0.0, 11.2, 22.4

---

C=N[C@]1(Cl)CC[C@@H]1N < C/N=C1/[C@@H](N)C[C@@H]1Cl < C[N+]1=CCC(N)[C-]1Cl < CN1[C@@H]2C[C@H](N)[C@@]21Cl < C[NH+]1[C-](Cl)C1CC=N
0.0, 4.1, 20.2, 24.4, 57.8

---

C/C=N/CN[SiH3] < C/C([SiH3])=N/CN < C=C([SiH3])NCN
0.0, 14.1, 16.7

---

CSSC/C(C)=C\C(C)=O < CSS/C=C(/C)CC(C)=O < CSS[C@@H]1OC(C)=C[C@H]1C < CSS[C@H]1[C@H](C)[C@@H]1C(C)=O
0.0, 2.1, 2.8, 7.9